Calculated reactions (gas phase, electronic energies; products apart; closed-shell steps only)

COC1=N[C@]2(C=N1)C=C2[C@@H:1]1[CH2:2][PH:3]1 → COC1=NC2(C=N1)C=C2[CH2:1][CH:2]=[PH:3] (rearrangement): broken C1–P3, C2–H4; formed C1–H4; Ea = 59.2 ± 0.8 kcal/mol, ΔE 6.8 ± 0.8 kcal/mol

COC1=N[C@]2(C=N1)C=C2[C@H:1]1P[CH2:2]1 → COC1=NC2(C=N1)C=C2[CH:1]=[PH]=[CH2:2] (ring opening): broken C1–C2; Ea = 62.3 ± 2.2 kcal/mol, ΔE 31.6 ± 0.8 kcal/mol

COC1=N[C@@]2(C=N1)C([C@@H:2]1[CH2:3][PH:4]1)=[CH:1]2 → COC1=NC2(C=N1)/C(=[CH:2]/[CH:3]=[PH:4])[CH2:1]2 (rearrangement): broken C2–P4, C3–H5; formed C1–H5; Ea = 77.5 ± 0.8 kcal/mol, ΔE -6.5 ± 0.9 kcal/mol

* * *

CN1C=C(N)[O:2][CH:1]1C → C[N+](/C=C(/N)[O-:2])=[CH:1]/C (ring opening): broken C1–O2; Ea = 16.1 ± 0.6 kcal/mol, ΔE 1.3 ± 0.6 kcal/mol

CN1C=[C:2](N)O[CH:1]1C → C[N+]1=[C:1](C)O[CH:2](N)[CH-]1 (hydrogen shift): broken C1–H3; formed C2–H3; Ea = 61.6 ± 0.6 kcal/mol, ΔE 27.2 ± 0.6 kcal/mol

CC1OC([NH2:1])=[CH:2]N1C → CC1OC(=[NH:1])[CH2:2]N1C ([1,3] hydrogen shift): broken N1–H3; formed C2–H3; Ea = 65.4 ± 0.6 kcal/mol, ΔE -12.8 ± 0.6 kcal/mol

CC1N(C)C=[C:2]([NH2:3])[O:1]1 → CC(N(C)C=[C:2]=[NH:3])[OH:1] (rearrangement): broken O1–C2, N3–H4; formed O1–H4; Ea = 71.4 ± 0.6 kcal/mol, ΔE 19.4 ± 0.6 kcal/mol

* * *

C1NOC([O:3][CH2:2][OH:1])=[CH:4]1 → C1NOC(=[O:3])[CH2:4]1.[O:1]=[CH2:2] (loss of formaldehyde): broken O1–H5, C2–O3; formed C4–H5; Ea = 26.9 ± 0.6 kcal/mol, ΔE -9.0 ± 0.6 kcal/mol

OCOC1=[CH:1]C[NH:2][O:3]1 → OCOC([CH:1]1C[NH:2]1)=[O:3] ([1,3] shift of a group): broken N2–O3; formed C1–N2; Ea = 32.9 ± 2.1 kcal/mol, ΔE -44.5 ± 0.6 kcal/mol